Computed barriers and reaction energies (electronic energies, gas phase; products apart; ±0.6 kcal/mol)

CN[C@@H:1]1C(=[NH:2])C[C@:3]1(C)[NH2:4] → CN/[CH:1]=C(/C[C:3](C)=[NH:4])[NH2:2] (rearrangement): broken C1–C3, N4–H5; formed N2–H5; barrier 42.4 kcal/mol, reaction energy -7.9 kcal/mol

CN[C@@H:1]1[C:2](=N)[CH2:3][C@:4]1(C)N → CN[CH:1]=[C:2]=N.C[C:4](N)=[CH2:3] (retro-[2+2] cycloaddition): broken C1–C4, C2–C3; barrier 47.1 kcal/mol, reaction energy +31.7 kcal/mol

CN[C@H]1[C@@](C)(N)[CH2:3][C:1]1=[NH:2] → CNC(C(C)(N)[CH3:3])[C:1]#[N:2] (rearrangement): broken C1–C3, N2–H4; formed C3–H4; barrier 84.8 kcal/mol, reaction energy -20.8 kcal/mol

CN[C@@H:1]1C(=N)C[C@:2]1(C)[NH2:3] → CN[CH2:1]C(=N)C[C:2](C)=[NH:3] (rearrangement): broken C1–C2, N3–H4; formed C1–H4; barrier 86.4 kcal/mol, reaction energy -8.3 kcal/mol